Calculated reactions and barriers (gas phase, no zero-point energy; reactants and products apart; from a machine-learned potential, ±4 kJ/mol)

[NH2:3][OH:4].c1cc[cH:1]c([OH:2])c1 → C1=CC(=[O:2])[CH2:1]C=C1.[NH3+:3][O-:4] (exchange): broken O2–H5, O4–H6; formed C1–H6, H5–N3; barrier 138 kJ/mol; energy change 181 kJ/mol

O[NH2:3].Oc1cc[cH:2][cH:1]c1 → OC1=C[CH2:1][CH:2]([NH:3]O)C=C1 (addition): broken N3–H4; formed C1–H4, C2–N3; barrier 299 kJ/mol; energy change 58 kJ/mol

C[c:1]1cc[cH:2]cc1.c1n[cH:4][cH:3][nH]1 → C[C@@:1]12C=C[C@@H:2](C=C1)[C@@H:3]1NC=N[C@H:4]21 ([4+2] cycloaddition): formed C1–C4, C2–C3; barrier 184 kJ/mol; energy change 78 kJ/mol

Cc1ccc[cH:2][cH:1]1.c1n[cH:4][nH][cH:3]1 → CC1=CC=C[C@H:2]2[C@@H:1]1[C@H:4]1N=C[C@@H:3]2N1 ([4+2] cycloaddition): formed C1–C4, C2–C3; barrier 197 kJ/mol; energy change 120 kJ/mol

c1cc[cH:1]c([CH3:2])c1.c1n[cH:4][cH:3][nH]1 → C1=CC(=[CH2:2])[C@H:1]([C@H:4]2N=CN[CH2:3]2)C=C1 (addition): broken C2–H5; formed C1–C4, H5–C3; barrier 245 kJ/mol; energy change 113 kJ/mol

Cc1c[cH:2]cc[cH:1]1.c1c[nH][cH:3]n1 → CC1=C[CH2:2]C=C[CH:1]1[c:3]1ncc[nH]1 (addition): broken C3–H4; formed C1–C3, C2–H4; barrier 254 kJ/mol; energy change 24 kJ/mol

Cc1cccc[cH:1]1.c1n[cH:3][nH][cH:2]1 → Cc1cccc[c:1]1[CH:3]1N=C[CH2:2]N1 (addition): broken C1–H4; formed C1–C3, H4–C2; barrier 265 kJ/mol; energy change 15 kJ/mol

c1cc[cH:1]c([OH:2])c1.c1n[cH:4][cH:3][nH]1 → C1=CC(=[O:2])[C@@H:1]([C@@H:3]2NC=N[CH2:4]2)C=C1 (addition): broken O2–H5; formed C1–C3, H5–C4; barrier 169 kJ/mol; energy change 64 kJ/mol

c1cc[cH:1]c([OH:2])c1.c1n[cH:4][cH:3][nH]1 → C1=CC(=[O:2])[C@H:1]([C@@H:4]2N=CN[CH2:3]2)C=C1 (addition): broken O2–H5; formed C1–C4, H5–C3; barrier 172 kJ/mol; energy change 64 kJ/mol

O[c:1]1cc[cH:2]cc1.c1n[cH:4][cH:3][nH]1 → O[C@@:1]12C=C[C@@H:2](C=C1)[C@H:3]1NC=N[C@@H:4]21 ([4+2] cycloaddition): formed C1–C4, C2–C3; barrier 181 kJ/mol; energy change 80 kJ/mol

O[c:2]1cccc[cH:1]1.c1n[cH:4][nH][cH:3]1 → O[C@:2]12C=CC=C[C@H:1]1[C@@H:3]1C=N[C@H:4]2N1 ([4+2] cycloaddition): formed C1–C3, C2–C4; barrier 185 kJ/mol; energy change 123 kJ/mol

Oc1c[cH:1]cc[cH:2]1.c1n[cH:4][cH:3][nH]1 → OC1=C[C@@H:1]2C=C[C@H:2]1[C@H:4]1N=CN[C@@H:3]21 ([4+2] cycloaddition): formed C1–C3, C2–C4; barrier 191 kJ/mol; energy change 79 kJ/mol